Isomers by computed energy, kJ/mol (gas phase, electronic energies; best shapes found; ±1.8 kJ/mol)

C#CCC(Cl)Cl < C#CC(Cl)CCl < Cl/C=C1/CC1Cl < C=C1CC1(Cl)Cl
0, 3, 20, 34

N#CC(Cl)Cl < ClC1=NC1Cl < ClC1(Cl)C=N1 < ClC=C=NCl
0, 125, 137, 186